Computed reactant, transition state and product (gas phase, electronic energies; machine-learned potential, ±3 kJ/mol)

O=C(Cl)NC(=O)O/C=C\S → Cl.O=C=NC(=O)O/C=C\S (loss of hydrogen chloride)

Start (Å)
O -2.533 1.861 -2.036
C -2.597 1.382 -0.959
Cl -4.071 1.446 0.033
N -1.619 0.709 -0.263
C -0.338 0.477 -0.748
O 0.100 0.814 -1.802
O 0.323 -0.212 0.216
C 1.637 -0.546 -0.072
C 2.353 -1.227 0.817
S 1.847 -1.797 2.387
H -1.845 0.363 0.651
H 2.002 -0.218 -1.031
H 3.373 -1.471 0.563
H 0.599 -1.321 2.323

Saddle point (Å), 160 kJ/mol above the start
O -2.835 1.983 -2.061
C -2.340 1.410 -1.213
Cl -3.845 0.993 0.831
N -1.550 0.762 -0.435
C -0.223 0.486 -0.855
O 0.230 0.818 -1.908
O 0.364 -0.186 0.127
C 1.691 -0.560 -0.084
C 2.323 -1.240 0.867
S 1.706 -1.756 2.410
H -2.232 0.580 0.477
H 2.115 -0.262 -1.027
H 3.350 -1.519 0.683
H 0.478 -1.250 2.266

Product (Å), 36 kJ/mol from the start
O -2.791 2.189 -2.535
C -2.090 1.607 -1.830
Cl -2.639 -0.025 2.045
N -1.452 0.982 -0.988
C -0.114 0.592 -1.162
O 0.562 0.810 -2.124
O 0.254 -0.063 -0.057
C 1.560 -0.540 -0.024
C 1.979 -1.199 1.053
S 1.089 -1.570 2.503
H -2.212 0.364 0.898
H 2.154 -0.337 -0.898
H 2.997 -1.558 1.052
H -0.063 -0.992 2.146

Bond lengths, start to saddle to product (Å; atoms in order): C2–Cl3 1.78, 2.57, 4.24; N4–H11 1.01, 1.15, 2.12; Cl3–H11 2.55, 1.70, 1.28